Calculated relative energies of isomers, kcal/mol (gas phase, electronic energies; best shapes found)

isomer,energy
CN(C)C1OC(=N)CC1=N,0.0
CN(C)COC(=N)CC#N,0.8 ± 0.7
CN(C)COC1=NC(=N)C1,24.2 ± 0.7

isomer,energy
O=C(S)CO,0.0
O=CC(O)S,8.4 ± 0.3
O/C=C(/O)S,15.7 ± 0.3
O[C@@H]1S[C@H]1O,16.5 ± 0.4
O[C@@H]1O[C@H]1S,27.5 ± 0.3

isomer,energy
NC1(CCO)OCCO1,0.0
N=C(CCO)OCCO,2.3 ± 0.6
NC1(OCCO)CCO1,18.9 ± 0.6
OCC/C=N\OCCO,42.8 ± 0.6

isomer,energy
COC/C(C#CCN)=C\C=N,0.0
COCC(=C=C=CN)/C=C\N,1.2 ± 0.8
COCC(=C=CN)C#CCN,19.3 ± 0.8

isomer,energy
C=C(C=N)/C(N=O)=N\O,0.0
NC1=C(/C(N=O)=N\O)C1,21.9 ± 0.6
NC1C=C1/C(N=O)=N\O,32.3 ± 0.6
NC1CC1=C(N=O)N=O,38.4 ± 0.6

isomer,energy
CC(=O)NCCCl,0.0
CC(=N)OC(C)Cl,15.0 ± 0.5
CC(=N)OCCCl,17.3 ± 0.5
C=C(N)OCCCl,29.9 ± 0.5

isomer,energy
C=C(N=O)C1C=CN(CC)C1,0.0
C=C=NOC1C=CCN1CC,9.0 ± 2.1
C=C=NO/C(CC=C)=N\CC,13.4 ± 2.1

isomer,energy
CC(=N)CCNC=O,0.0
C=C(N)CCNC=O,5.1 ± 0.6
N=C1CCNC(O)C1,9.1 ± 0.6
CC(O)NCCC#N,9.9 ± 0.6
C=C(N)CC/N=C/O,18.0 ± 0.6
N=C(CC=O)CCN,19.9 ± 0.6

isomer,energy
CC(=O)NCC(F)(F)F,0.0
CC(=N)OCC(F)(F)F,17.3 ± 0.6
CC(=N)OC(F)(F)CF,25.0 ± 0.6
C=C(N)OCC(F)(F)F,30.4 ± 0.6

isomer,energy
C=C1COC(=N)CC1=O,0.0
C=C=C1CC(=N)OCO1,33.3 ± 0.6
C=C=C1C=C(N)OCO1,33.6 ± 0.6
C=C=C(CC=N)OC=O,33.8 ± 0.7
C=C=C(CC#N)OCO,35.6 ± 0.7
C=C=C=CC(=N)OCO,46.1 ± 0.7